Computed barriers for different R in [R]CC(O)OC (loss of methane) (gas phase, electronic energies; products apart; closed-shell steps only; lowest routes found)

R = isopropyl: COC(O)CC(C)C → C.CC(C)CC(=O)O

barrier, reaction energy (kJ/mol)
tert-butyl: 368 ± 9, -82 ± 2
bromo: 376 ± 9, -62 ± 2
dimethylphosphino: 377 ± 9, -76 ± 2
trimethylsilyl: 412 ± 3, -87 ± 3
isopropyl: 412 ± 1, -80 ± 1
4-methylphenyl: 413 ± 2, -71 ± 2
4-chlorophenyl: 414 ± 4, -70 ± 4
chloro: 449 ± 2, -55 ± 2